Calculated reactions, lowest barriers found (gas phase, electronic energies; reactants and products apart; closed-shell steps only; from a machine-learned potential)

**NC1=C(Cl)C(=O)CC1**
→ NC1=C(Cl)C(O)=CC1: activation energy 317 ± 2 kJ/mol   energy change 78 ± 2 kJ/mol
→ N/C(=C\Cl)CC=C=O: activation energy 349 ± 2 kJ/mol   energy change 134 ± 2 kJ/mol
→ C=C(N)/C(Cl)=C1\CO1: activation energy 353 ± 2 kJ/mol   energy change 270 ± 2 kJ/mol
→ N=C1CCC(=O)C1Cl: activation energy 389 ± 2 kJ/mol   energy change 58 ± 2 kJ/mol
→ NC1=CCC(O)=C1Cl: activation energy 428 ± 2 kJ/mol   energy change 80 ± 2 kJ/mol
→ C/C=C(/N)C(Cl)=C=O: activation energy 428 ± 3 kJ/mol   energy change 169 ± 2 kJ/mol
→ N=C1CCC(O)=C1Cl: activation energy 431 ± 2 kJ/mol   energy change 48 ± 2 kJ/mol

* * *

**CCC(Br)BN.NOC1(S)CO1**
→ CCC(Br)[BH-]1[NH2+]CC(S)(ON)O1: activation energy 147 ± 4 kJ/mol   energy change -191 ± 4 kJ/mol
→ CC[C@H](Br)B(N)O[C@@](C)(S)ON: activation energy 195 ± 4 kJ/mol   energy change -310 ± 4 kJ/mol

* * *

**CO[C@]12P[C@H]1C[C@H]2C**
→ COC1=PCCC1C: activation energy 202 ± 2 kJ/mol   energy change -138 ± 2 kJ/mol
→ C=CP/C(=C/C)OC: activation energy 260 ± 9 kJ/mol   energy change -16 ± 2 kJ/mol
→ COC1(C(C)C)C=P1: activation energy 291 ± 9 kJ/mol   energy change 12 ± 2 kJ/mol

* * *

**C#C[C@]1(C)C[C@@](N)(Cl)[C@@H]1OO**
→ C#C[C@]1(C)CC(=N)[C@@H]1OO.Cl: activation energy 117 ± 3 kJ/mol   energy change 71 ± 3 kJ/mol
→ C=C1N[C@@]2(Cl)C[C@]1(C)[C@H]2OO: activation energy 286 ± 3 kJ/mol   energy change -77 ± 3 kJ/mol

* * *

**O=C1SSC12CO2**
→ O=C1CSSC1=O: activation energy 180 ± 2 kJ/mol   energy change -121 ± 2 kJ/mol
→ [O-]C1=C2CO[S+]2S1: activation energy 199 ± 9 kJ/mol   energy change 127 ± 2 kJ/mol
→ O=C(S[S-])C1=[O+]C1: activation energy 209 ± 9 kJ/mol   energy change 191 ± 9 kJ/mol
→ O=CC1SSC1=O: activation energy 210 ± 9 kJ/mol   energy change -86 ± 2 kJ/mol
→ O=C1OCC12SS2: activation energy 229 ± 2 kJ/mol   energy change -50 ± 2 kJ/mol
→ O=C1SS/C1=C/O: activation energy 232 ± 2 kJ/mol   energy change -93 ± 2 kJ/mol
→ O=C=S.S=C1CO1: activation energy 240 ± 9 kJ/mol   energy change -15 ± 2 kJ/mol

* * *

**NC/C=N/F.OCC1=C2CP12**
→ NCC(F)N=P12CC1=C2CO: activation energy 55 ± 9 kJ/mol   energy change -315 ± 3 kJ/mol
→ OCC1=PCC1NC/C=N/F: activation energy 62 ± 9 kJ/mol   energy change -250 ± 3 kJ/mol

* * *

**C=C=C=C(O)C(=S)CC**
→ C=C=CC(=O)C(=S)CC: activation energy 234 ± 3 kJ/mol   energy change -36 ± 3 kJ/mol
→ C=C=C=C(O)/C(S)=C\C: activation energy 264 ± 3 kJ/mol   energy change 41 ± 3 kJ/mol
→ C=C=C=C(O)/C(S)=C/C: activation energy 284 ± 3 kJ/mol   energy change 30 ± 3 kJ/mol
→ C=C=C=C=O.CCC=S: activation energy 425 ± 3 kJ/mol   energy change 110 ± 3 kJ/mol

* * *

**CNOC#CO.NNC(=O)S**
→ CNO[C]C(O)SC(=O)NN: activation energy 74 ± 3 kJ/mol   energy change -61 ± 3 kJ/mol
→ CNOC(=C=O)OC(S)NN: activation energy 174 ± 4 kJ/mol   energy change -67 ± 3 kJ/mol